Computed reactions and their energies (electronic energies, gas phase; reactants and products apart; closed-shell steps only; from a machine-learned potential, ±0.8 kcal/mol)

{"reactant": "CCO.NCC1C=CCC1", "reactions_kcal_mol": [{"product": "CCO[C@@H]1CCC[C@H]1CN", "reaction_energy": -16, "type": "addition"}, {"product": "C[C@@H](O)[C@@H]1CC[C@@H](CN)C1", "reaction_energy": -24, "type": "addition"}]}

{"reactant": "CCO.FC(F)(F)C1C=CCC1", "reactions_kcal_mol": [{"product": "CCO[C@@H]1CC[C@H](C(F)(F)F)C1", "reaction_energy": -16, "type": "addition"}, {"product": "CCO[C@@H]1CC[C@@H](C(F)(F)F)C1", "reaction_energy": -18, "type": "addition"}, {"product": "CCO[C@@H]1CCC[C@@H]1C(F)(F)F", "reaction_energy": -14, "type": "addition"}]}

{"reactant": "CCO.OB(O)C1C=CCC1", "reactions_kcal_mol": [{"product": "CCO[C@@H]1CCC[C@@H]1B(O)O", "reaction_energy": -17, "type": "addition"}, {"product": "CC.OB(O)C1(O)C=CCC1", "reaction_energy": -5}, {"product": "C[C@@H](O)[C@@H]1CC[C@H](B(O)O)C1", "reaction_energy": -24, "type": "addition"}]}